Calculated barriers (gas phase, no zero-point energy; relative to separate molecules; closed-shell steps only; from a machine-learned potential)

Start: C=CC(=C)C.COC(=O)CC=O
- COC(=O)CC1CC(C)=CCO1: barrier 23 ± 1 kcal/mol  ([4+2] cycloaddition)
- COC(=O)CC(=O)CC=C(C)C: barrier 36 ± 1 kcal/mol  (addition)
- COC1(CC=O)CC=C(C)CO1: barrier 42 ± 1 kcal/mol  ([4+2] cycloaddition)

Start: C=C(O)C(C)(N)/C(C)=N/C
- C=C(O)C(=C)/C(C)=N/C.N: barrier 83 ± 1 kcal/mol  (loss of ammonia)
- C/N=C(\C)C(C)N.C=C=O: barrier 87 ± 1 kcal/mol  (loss of ketene)

Start: O=CCCc1ccccc1
- C=COC1C=CC=CC1=C: barrier 64 ± 1 kcal/mol  ([3,3] sigmatropic shift)
- O/C=C/Cc1ccccc1: barrier 71 ± 1 kcal/mol  ([1,3] hydrogen shift)
- C1=CCC2(C=C1)CC=CO2: barrier 76 ± 2 kcal/mol
- C1=C[C@@H]2CC=CO[C@H]2C=C1: barrier 82 ± 1 kcal/mol
- C1=C[C@@H]2O[C@H]3CCC2=C[C@@H]13: barrier 86 ± 1 kcal/mol

Start: NC(=O)CC(=O)CCO
- C=C(O)CCO.N=C=O: barrier 46 ± 1 kcal/mol  (loss of isocyanic acid)
- N=C(O)CC(=O)CCO: barrier 48 ± 1 kcal/mol  ([1,3] hydrogen shift)
- NC(=O)CC1(O)CCO1: barrier 53 ± 1 kcal/mol
- NC1(O)C/C(=C/CO)O1: barrier 57 ± 1 kcal/mol
- N/C(O)=C\C(=O)CCO: barrier 58 ± 1 kcal/mol  ([1,3] hydrogen shift)
- C=CC(=O)CC(N)=O.O: barrier 61 ± 1 kcal/mol  (loss of water)
- NC(=O)C/C(O)=C\CO: barrier 73 ± 1 kcal/mol  ([1,3] hydrogen shift)
- NC(=O)C/C(O)=C/CO: barrier 76 ± 1 kcal/mol  ([1,3] hydrogen shift)
- CC(N)=O.O=C1CCO1: barrier 82 ± 1 kcal/mol
- C=O.CC(=O)CC(N)=O: barrier 96 ± 1 kcal/mol  (loss of formaldehyde)

Start: CC(=O)c1ccc(Cl)cc1.[SiH4]
- CC(O[SiH3])c1ccc(Cl)cc1: barrier 37 ± 1 kcal/mol  (addition)
- C/C(O[SiH3])=C1\C=CC(Cl)=CC1: barrier 39 ± 1 kcal/mol  (addition)
- C/C(O)=C1\C=CC(Cl)=CC1[SiH3]: barrier 47 ± 1 kcal/mol  (addition)
- CC(=O)C1=CCC(Cl)=CC1[SiH3]: barrier 48 ± 1 kcal/mol  (addition)
- CC(=O)C1=CC([SiH3])C(Cl)=CC1: barrier 48 ± 1 kcal/mol  (addition)
- CC(=O)[C@]1([SiH3])C=C[C@H](Cl)C=C1: barrier 50 ± 1 kcal/mol  (addition)
- CC(=O)C1=CC=C(Cl)CC1[SiH3]: barrier 76 ± 1 kcal/mol  (addition)

Start: C#N.CC(=O)C(F)F
- C=C(OC=N)C(F)F: barrier 39 ± 1 kcal/mol  (addition)
- CC(OC=N)=C(F)F: barrier 48 ± 1 kcal/mol  (addition)
- C=NOC(=C)C(F)F: barrier 63 ± 1 kcal/mol  (addition)
- C[C@@]1(/N=C\F)O[C@H]1F: barrier 73 ± 1 kcal/mol
- CC(=O)C(F)/N=C\F: barrier 79 ± 1 kcal/mol

Start: Br.CCCC=O
- CCCC(O)Br: barrier 17 ± 1 kcal/mol  (addition)

Start: CC(=O)c1ccc(Cl)cc1.FB(F)F
- C/C(OB(F)F)=C1\C=CC(Cl)=CC1F: barrier 36 ± 1 kcal/mol

Start: N#CCC/C=C/c1ccco1
- C=C=NC(C=C)c1ccco1: barrier 55 ± 1 kcal/mol  ([3,3] sigmatropic shift)
- C#N.C=C/C=C/c1ccco1: barrier 102 ± 1 kcal/mol  (loss of hydrogen cyanide)

Start: C=CN(C)C.CC(=O)Br
- C=C(Br)OC(C)N(C)C: barrier 23 ± 1 kcal/mol  (addition)
- C=CN(C)C(C)=O.CBr: barrier 59 ± 1 kcal/mol

Start: C[C@@H](O)[C@]1(O)ONC1(C)C
- CC(O)C(=O)C(C)(C)NO: barrier 41 ± 1 kcal/mol
- C=CC1(O)ONC1(C)C.O: barrier 77 ± 1 kcal/mol  (loss of water)

Start: BO.CC#CCC=O
- CC#CCCOBO: barrier 11 ± 1 kcal/mol  (addition)
- C/C=C(/BO)CC=O: barrier 15 ± 1 kcal/mol  (addition)
- C/C=C1\CC1OBO: barrier 22 ± 1 kcal/mol
- CC1=C(BO)CCO1: barrier 54 ± 1 kcal/mol
- B=O.CC#CCC=O.[H][H]: barrier 61 ± 1 kcal/mol  (loss of hydrogen)